Computed reactions and their energies (gas phase, electronic energies; closed-shell steps only; machine-learned potential, ±0.7 kcal/mol)

# N[C@@H]1C2=C(NCC=C2)[C@H]1Br
1. N/C=C1\C=CCN\C1=C/Br; ΔE -14 kcal/mol
2. C=C/C=C1\C(=N)[C@@H](Br)[C@@H]1N; ΔE 5 kcal/mol
3. N[C@@H]1C2=CCCN=C2[C@H]1Br; ΔE 1 kcal/mol
4. N=CC(Br)C1=C=CCCN1; ΔE 26 kcal/mol
5. NC1C2=CCCNC2=C1Br; ΔE 1 kcal/mol


# C[C@@H]1CC(=N)[C@@H](S)C1
1. C=CCC(S)C(=C)N; ΔE 20 kcal/mol
2. C[C@@H]1C=C(N)[C@@H](S)C1; ΔE 1 kcal/mol
3. CC(C)CC1SC1=N; ΔE 19 kcal/mol
4. C=C(N)C(S)/C=C/C; ΔE 20 kcal/mol


# CC[C@@H]1OCO[C@H](C)[Si@@H]1C
1. CC[C@@H]1OCO[Si@@]1(C)CC; ΔE -40 kcal/mol
2. C=C[Si@H](C)[C@H](CC)OCO; ΔE 8 kcal/mol
3. C/C=C\[Si@@H](C)[C@@H](C)OCO; ΔE 7 kcal/mol
4. CC[C@H](OC=O)[Si@@H](C)CC; ΔE -19 kcal/mol
5. CC[C@@H]1[OH+]CO[C@H](C)[Si-]1C; ΔE 72 kcal/mol
6. CC[C@@H]1OC[OH+][C@H](C)[Si-]1C; ΔE 71 kcal/mol